Computed reactions, easiest found (electronic energies, gas phase; products in contact; closed-shell steps only; ±1.9 kJ/mol)

reaction, barrier, reaction energy (kJ/mol)
CC(C)(O)C(C)([OH2+])CC(=O)O >> CC(C)=O.CC(O)CC(O)=[OH+]  364  +41
CC(C)(O)C(C)([OH2+])CC(=O)O >> C[C@]1(O)CC(O)(O)C[C@@]1(C)[OH2+]  411  +102